Calculated reaction energies (gas phase, electronic energies; products apart; machine-learned potential, ±3 kJ/mol)

CC/C(=C(/C)N)N(C)N

| product | reaction energy (kJ/mol) |
|---|---|
| C=C(N)/C(CC)=N/C.N | -72 |
| C=N/C(CC)=C(\C)N.N | -47 |